Calculated relative energies of isomers, kcal/mol (gas phase, electronic energies; best shapes found; ±0.5 kcal/mol)

| isomer | energy |
|---|---|
| CCC(CC)CC(N)=S | 0.0 |
| CC[C@@H]1CCS[C@@H](N)C1 | 0.4 |
| CCC(C)CCSC=N | 15.1 |
| CCC(CC=N)CCS | 17.9 |

---

| isomer | energy |
|---|---|
| [S-]Cc1cccs1 | 0.0 |
| C=C1C=CC([S-])S1 | 8.7 |
| S[CH-]c1cccs1 | 22.5 |
| [S-]/C=C\C=C1/CS1 | 28.0 |
| [S-]/C=C\C#CCS | 36.2 |
| C1=CC2SC[C-]2S1 | 55.9 |

---

| isomer | energy |
|---|---|
| C=C([O-])CS | 0.0 |
| [O-]/C=C/CS | 4.0 |
| [S-]CC1CO1 | 15.7 |
| [O-]C1CSC1 | 17.7 |
| C=CCS[O-] | 21.8 |
| [O-]CC1CS1 | 23.9 |
| SC[C-]1CO1 | 61.6 |

---

| isomer | energy |
|---|---|
| O=C(F)/C(Cl)=C/F | 0.0 |
| O=C(Cl)/C(F)=C\F | 14.1 |
| FC1=C(Cl)C(F)O1 | 37.0 |
| O=C1[C@@H](F)[C@@]1(F)Cl | 52.5 |

---

| isomer | energy |
|---|---|
| BN1CCCCC1 | 0.0 |
| BC1CCCNC1 | 40.6 |
| C=[N+]1[BH2-]C(CC)C1 | 45.3 |
| BC(CC)CN=C | 56.9 |
| [BH3-]C12CCC[NH+]1C2 | 69.7 |

---

| isomer | energy |
|---|---|
| C#CC(C)(C)C#CC | 0.0 |
| C=C1CC1(C)C#CC | 2.4 |
| C=C=C1C(=C)C1(C)C | 9.6 |